Addition, calculated (electronic energies, gas phase; relative to separate molecules; closed-shell steps only; ±0.8 kcal/mol)

reaction energy, barrier in kcal/mol
B.CC#Cc1ccccc1>>BC1C=CC=CC1=C=CC  -1.5  30.4
Br.c1ccc(C2CC2)cc1>>BrC1C=CC(C2CC2)=CC1  12.4  42.8
C=CO.O=C(O)c1ccccc1>>O=CC[C@@H]1C=CC=C[C@H]1C(=O)O  7.6  44.4
Br.FC(F)(F)c1ccccc1>>FC(F)(F)C1=CCC(Br)C=C1  12.1  45.6
Br.Clc1ccccc1>>ClC1=CCC(Br)C=C1  12.9  45.6
C#[N+][O-].Clc1ccccc1>>[O-][N+]#C[C@H]1C=C[C@H](Cl)C=C1  10.3  49.1
C=P.c1ccc(C2CC2)cc1>>C=P[C@@H]1C=CC=C[C@H]1C1CC1  8.2  51.4
S.c1ccc(-c2ccco2)cc1>>SC1C=CC=C(c2ccco2)C1  12.0  55.0
C=CC=C.[SiH3]c1ccccc1>>C=C=CCC1C=CC=C([SiH3])C1  22.2  62.7
Brc1ccccc1.C=CC=C>>C=C=CCC1C=CC(Br)=CC1  23.6  63.2